Isomers by computed energy, kcal/mol (gas phase, no zero-point energy; best shapes found; ±0.6 kcal/mol)

isomer,energy
CS[C@]1(N)C[C@@H](C)CN1,0.0
CS[C@]1(C)NC[C@H](C)N1,4.3
C=CCNC(C)(N)SC,19.8
C=CC[NH+](C)C(C)(N)[S-],36.9
C=CCNC(C)([S-])[NH2+]C,40.3